Calculated reactions, lowest barriers found (gas phase, no zero-point energy; relative to separate molecules)

product, barrier, reaction energy (kJ/mol)

# C1=CCC=C1.CCCC=O
CCCC(=O)C1C=CCC1	176 ± 2	-105 ± 2
CCCCOC1C=CC=C1	204 ± 2	4 ± 2
CC[C@@H](C=O)[C@@H]1C=CCC1	222 ± 9	-78 ± 2
O=CCCCC1C=CCC1	251 ± 2	-77 ± 2
CCCCOC1C=C=CC1	445 ± 2	256 ± 9